Computed activation energies (electronic energies, gas phase; relative to separate molecules; closed-shell steps only; machine-learned potential, ±0.8 kcal/mol)

reactant: CCSCC=N.CNCOC=S
product: CCSC/C=N\SCOCNC
barrier: 66.1 kcal/mol

reactant: C/C=N/C(=C=C(O)CO)OC
product: C/C=N/C(=C/C1(O)CO1)OC
barrier: 33.1 kcal/mol

reactant: C/C=N/C(=C=C(O)CO)OC
product: C=C/N=C(\C=C(\O)CO)OC
barrier: 50.8 kcal/mol

reactant: C/C=N/C(=C=C(O)CO)OC
product: C/C=N/C(=C\C(O)=C\O)OC
barrier: 58.6 kcal/mol

reactant: C=C=C(F)C(C)/C(C)=C\F
product: C=C=C=C(C)/C(C)=C\F.F
barrier: 69.0 kcal/mol

reactant: OC(O)=CF.PC=C=C1NN1
product: O=C(O)[C@@H](F)[C@H](P)C=C1NN1
barrier: 17.8 kcal/mol

reactant: OC(O)=CF.PC=C=C1NN1
product: O=C(O)C(F)C1(/C=C/P)NN1
barrier: 22.6 kcal/mol

reactant: OC(O)=CF.PC=C=C1NN1
product: OC(O)(CF)C(C=P)=C1NN1
barrier: 26.0 kcal/mol

reactant: OC(O)=CF.PC=C=C1NN1
product: OC(O)(CF)C1(C#CP)NN1
barrier: 30.9 kcal/mol

reactant: OC(O)=CF.PC=C=C1NN1
product: O/C(=C\F)OC(CP)=C1NN1
barrier: 49.4 kcal/mol